Easiest reactions found, calculated (electronic energies, gas phase; relative to separate molecules; ±1.1 kcal/mol)

reaction, reaction energy, barrier (kcal/mol)
C1=CCC=C1.N#Cc1ccc(CF)cc1 -> N#CC1=C[C@H]2C(CF)=C[C@@H]1[C@H]1C=CC[C@H]12 | -1.0 | 30.5